Lowest calculated barriers found (gas phase, no zero-point energy; relative to separate molecules; products apart, ions in contact; closed-shell steps only)

Reactions of CC1(BO)CC1.CN(O)C(Cl)Br
1. CN(OB(O)C1(C)CC1)C(Cl)Br.[H][H]; Ea = 136 ± 4 kJ/mol, energy change -100 ± 4 kJ/mol
2. CC1(C(Br)[N+](C)(O)BO)CC1.[Cl-]; Ea = 197 ± 4 kJ/mol, energy change -56 ± 4 kJ/mol

---

Reactions of NC1=CCCC1CF
1. C=C1CCC=C1N.F; Ea = 260 ± 2 kJ/mol, energy change +35 ± 2 kJ/mol  (loss of hydrogen fluoride)
2. N=C1CCCC1CF; Ea = 306 ± 2 kJ/mol, energy change -7 ± 2 kJ/mol  ([1,3] hydrogen shift)
3. N[C@@]12CCC[C@@H]1[C@H]2F; Ea = 322 ± 3 kJ/mol, energy change +63 ± 2 kJ/mol
4. CF.NC1=CCC=C1; Ea = 342 ± 2 kJ/mol, energy change +99 ± 2 kJ/mol  (loss of fluoromethane)
5. NC1=CCCC(F)C1; Ea = 356 ± 2 kJ/mol, energy change -25 ± 2 kJ/mol
6. N=C=CCCCCF; Ea = 454 ± 2 kJ/mol, energy change +104 ± 2 kJ/mol

---

Reactions of C[C@@H](CC[C@@H]1CO1)SS
1. C=CCCC1CO1.SS; Ea = 257 ± 3 kJ/mol, energy change +118 ± 3 kJ/mol
2. CC(=O)CCC(C)SS; Ea = 258 ± 9 kJ/mol, energy change -129 ± 3 kJ/mol
3. CC(CCCC=O)SS; Ea = 266 ± 9 kJ/mol, energy change -88 ± 3 kJ/mol
4. CC(C/C=C\CO)SS; Ea = 269 ± 3 kJ/mol, energy change -33 ± 3 kJ/mol
5. CC(=S)CCC1CO1.S; Ea = 311 ± 9 kJ/mol, energy change +92 ± 3 kJ/mol  (loss of hydrogen sulfide)

---

Reactions of C=C(C)CC(=O)F.CN
1. C=C(C)CC(O)(F)NC; Ea = 123 ± 3 kJ/mol, energy change -32 ± 3 kJ/mol  (addition)
2. CNCC(C)CC(=O)F; Ea = 219 ± 3 kJ/mol, energy change -74 ± 3 kJ/mol  (addition)

---

Reactions of CCC(C)(C)C(O)(Cl)CBr
1. CCC(C)(C)C(=O)CBr.Cl; Ea = 149 ± 3 kJ/mol, energy change +35 ± 3 kJ/mol  (loss of hydrogen chloride)
2. CCC(C)(C)/C(O)=C\Br.Cl; Ea = 177 ± 3 kJ/mol, energy change +95 ± 3 kJ/mol  (loss of hydrogen chloride)
3. CCC(C)(C)/C(Cl)=C/Br.O; Ea = 316 ± 3 kJ/mol, energy change +68 ± 3 kJ/mol  (loss of water)
4. CBr.CCC(C)(C)C(=O)Cl; Ea = 370 ± 3 kJ/mol, energy change +17 ± 3 kJ/mol  (loss of bromomethane)
5. CCC(C)C.O=C(Cl)CBr; Ea = 374 ± 3 kJ/mol, energy change +46 ± 3 kJ/mol

---

Reactions of OC(Cl)CCl
1. Cl.O=CCCl; Ea = 165 ± 1 kJ/mol, energy change +55 ± 2 kJ/mol  (loss of hydrogen chloride)
2. Cl.O/C=C\Cl; Ea = 198 ± 1 kJ/mol, energy change +72 ± 1 kJ/mol  (loss of hydrogen chloride)
3. CC(=O)Cl.Cl; Ea = 275 ± 2 kJ/mol, energy change -11 ± 1 kJ/mol  (loss of hydrogen chloride)
4. C=C(O)Cl.Cl; Ea = 300 ± 2 kJ/mol, energy change +75 ± 1 kJ/mol  (loss of hydrogen chloride)
5. Cl.ClC1CO1; Ea = 304 ± 1 kJ/mol, energy change +143 ± 1 kJ/mol  (loss of hydrogen chloride)
6. OCC(Cl)Cl; Ea = 310 ± 2 kJ/mol, energy change +20 ± 1 kJ/mol
7. O=C(Cl)CCl.[H][H]; Ea = 385 ± 1 kJ/mol, energy change +91 ± 1 kJ/mol  (loss of hydrogen)
8. CCl.O=CCl; Ea = 401 ± 1 kJ/mol, energy change +50 ± 1 kJ/mol  (loss of chloromethane)

---

Reactions of CBC.O=C(F)CCCl
1. CB(C)OC(F)CCCl; Ea = 40 ± 3 kJ/mol, energy change -186 ± 3 kJ/mol  (addition)
2. CBOC(C)(F)CCCl; Ea = 102 ± 3 kJ/mol, energy change -160 ± 3 kJ/mol
3. C[BH-](F)/[O+]=C(/C)CCCl; Ea = 123 ± 3 kJ/mol, energy change -167 ± 3 kJ/mol
4. CB(C)C(CCl)C(=O)F.[H][H]; Ea = 126 ± 3 kJ/mol, energy change +3 ± 3 kJ/mol
5. CB(C)C(Cl)CC(=O)F.[H][H]; Ea = 152 ± 3 kJ/mol, energy change +1 ± 3 kJ/mol
6. C.CBC(CCl)C(=O)F; Ea = 154 ± 3 kJ/mol, energy change -10 ± 3 kJ/mol

---

Reactions of CC(=O)CCC(=O)F.CN
1. CNC(=O)CCC(C)=O.F; Ea = 74 ± 3 kJ/mol, energy change -51 ± 3 kJ/mol
2. CCC(C)=O.CNC(=O)F; Ea = 308 ± 3 kJ/mol, energy change -41 ± 3 kJ/mol
3. CC(O)(CN)CCC(=O)F; Ea = 335 ± 3 kJ/mol, energy change -47 ± 3 kJ/mol  (addition)

---

Reactions of CCCC(=O)F.[SiH4]
1. CCCC=O.F[SiH3]; Ea = 160 ± 2 kJ/mol, energy change -121 ± 2 kJ/mol
2. CCCC(F)O[SiH3]; Ea = 169 ± 2 kJ/mol, energy change -126 ± 2 kJ/mol  (addition)
3. CCCC(=O)[SiH3].F; Ea = 259 ± 2 kJ/mol, energy change +28 ± 2 kJ/mol
4. CCCC(O)[F+][SiH2-]; Ea = 274 ± 2 kJ/mol, energy change +146 ± 2 kJ/mol

---

Reactions of C=C(C)CC(=O)F.C=[N+]=[N-]
1. CC1(CC(=O)F)CCN=N1; Ea = 64 ± 3 kJ/mol, energy change -161 ± 3 kJ/mol  ([3+2] cycloaddition)
2. C=C(C)CC1(F)N=NCO1; Ea = 107 ± 3 kJ/mol, energy change -57 ± 3 kJ/mol  ([3+2] cycloaddition)
3. C/C(=C/C(=O)F)C[N+](C)=[N-]; Ea = 127 ± 3 kJ/mol, energy change +18 ± 3 kJ/mol  (addition)
4. C=NN1CC1(C)CC(=O)F; Ea = 130 ± 3 kJ/mol, energy change -23 ± 3 kJ/mol  ([2+1] cycloaddition)
5. C#[N+][N-]C(O)(F)CC(=C)C; Ea = 191 ± 3 kJ/mol, energy change +73 ± 3 kJ/mol  (addition)
6. C=NNC/C(C)=C\C(=O)F; Ea = 200 ± 3 kJ/mol, energy change -77 ± 3 kJ/mol  (addition)

---

Reactions of C=P(C)(C)C.O=C(F)CCO
1. CP(C)(C)(F)CC(=O)CCO; Ea = 9 ± 3 kJ/mol, energy change -134 ± 3 kJ/mol
2. CP(C)(C)(F)CCCC(=O)O; Ea = 192 ± 3 kJ/mol, energy change -212 ± 3 kJ/mol
3. CP1(C)(C)CC(CO)C(F)O1; Ea = 227 ± 3 kJ/mol, energy change -123 ± 3 kJ/mol

---

Reactions of CC(=O)CCC(=O)F.O=CO
1. CC(=O)CCC(O)(F)OC=O; Ea = 62 ± 3 kJ/mol, energy change -6 ± 3 kJ/mol  (addition)
2. C=C(CCC(=O)F)OC(O)O; Ea = 165 ± 3 kJ/mol, energy change +55 ± 3 kJ/mol  (addition)